Calculated reactions (gas phase, no zero-point energy; relative to separate molecules; closed-shell steps only; machine-learned potential)

reaction, barrier (kJ/mol)
C#C/C=C/C(C)(O)Cl -> C#C/C=C/C(C)=O.Cl | 127 ± 2
C#C/C=C/C(C)(O)Cl -> C#CC[C@H]1O[C@@]1(C)Cl | 297 ± 2
C#C/C=C/C(C)(O)Cl -> C#CC=C.CC(=O)Cl | 304 ± 9
C#C/C=C/C(C)(O)Cl -> C#CC[C@H]1O[C@]1(C)Cl | 310 ± 2
C#C/C=C/C(C)(O)Cl -> C=C=C[C@H]1O[C@@]1(C)Cl | 313 ± 3
C#C/C=C/C(C)(O)Cl -> C=C=C[C@H]1O[C@]1(C)Cl | 317 ± 3
C#C/C=C/C(C)(O)Cl -> C#C/C=C/C(=C)Cl.O | 317 ± 2
C#C/C=C/C(C)(O)Cl -> C#CC=C=C(C)Cl.O | 345 ± 2
C#C/C=C/C(C)(O)Cl -> C=C=C[C@H]1C[C@@]1(O)Cl | 346 ± 2
[BH3-]C(C=[OH+])CCl -> BC(CO)CCl | 5 ± 2
[BH3-]C(C=[OH+])CCl -> BC(O)CCCl | 30 ± 2
C=C=C1CP1.CSCCS -> C=CC1(CSCCS)CP1 | 390 ± 3
C=C(BC)CN -> CB1CC1CN | 193 ± 2
C=C(BC)CN -> C=CBC.C=N | 317 ± 9
CCC(F)(CC)SS -> C/C=C(\F)CC.SS | 250 ± 2
CCC(F)(CC)SS -> C/C=C(/CC)SS.F | 254 ± 2
CCC(F)(CC)SS -> C/C=C(\CC)SS.F | 271 ± 2
CCC(F)(CC)SS -> C/C=C(/F)CC.SS | 273 ± 9
CCC(F)(CC)SS -> CCSC(F)(S)CC | 354 ± 2
CCC(F)(CC)SS -> CCC(C)(F)CSS | 388 ± 2
CCC(F)(CC)SS -> C=C(CC)SS.CF | 455 ± 3
C/C=C/N(CC)CN -> C=N.CC/C=N\CC | 230 ± 2
C/C=C/N(CC)CN -> C/C=C/NCC.C=N | 251 ± 2
C/C=C/N(CC)CN -> C=C.CC/C=N\CN | 263 ± 2
C/C=C/N(CC)CN -> C/C=C/NCN.C=C | 315 ± 2
C/C=C/N(CC)CN -> CCN1CNC(C)C1 | 347 ± 2
CC(C)=CN(N)[C@]1(N)C[C@H]1C -> CC(C)=[C-]N([NH3+])[C@]1(N)C[C@H]1C | 294 ± 3
CC(C)=CN(N)[C@]1(N)C[C@H]1C -> CCCC(=N)N(N)C=C(C)C | 358 ± 3
CNC(C)(C#N)OO -> C/N=C(\C)C#N.OO | 208 ± 2
CNC(C)(C#N)OO -> CNC1(C)OOC1=N | 310 ± 2
CNC(C)(C#N)OO -> C.C/N=C(\C#N)OO | 467 ± 2
CC1(O)CNS1.O=C=CC(F)=S -> CC1(OC(=O)/C=C(/F)S)CNS1 | 15 ± 4
CC1(O)CNS1.O=C=CC(F)=S -> C[C@]1(O[C@](F)(S)C=C=O)CNS1 | 148 ± 4
CC1(O)CNS1.O=C=CC(F)=S -> CC1(OC(=O)CC(F)=S)CNS1 | 170 ± 4
CCC(C(=N)O)C(N)=O -> CCC(C(N)=O)C(N)=O | 142 ± 3
CCC(C(=N)O)C(N)=O -> CC[C@H]1C(O)=N[C@@]1(N)O | 270 ± 3
CCC(C(=N)O)C(N)=O -> CCC1C(=O)N=C1O.N | 295 ± 3
CCC(C(=N)O)C(N)=O -> CCCC(N)=O.N=C=O | 367 ± 3
C/C=C/CCON -> CCC1CCON1 | 252 ± 2
CCC(C)(O)CNCO -> C=O.CCC(C)(O)CN | 176 ± 3
CCC(C)(O)CNCO -> C=NCC(C)(O)CC.O | 232 ± 3
CCC(C)(O)CNCO -> C=C(CC)CNCO.O | 287 ± 3
CCC(C)(O)CNCO -> CC/C(C)=C\NCO.O | 323 ± 3
CCC(C)(O)CNCO -> CC.CC(=O)CNCO | 344 ± 3
CCC(C)(O)CNCO -> CCC(C)(O)C=N.CO | 351 ± 3
CCC(C)(O)CNCO -> C.CC1(O)CN(CO)C1 | 470 ± 9
CCC(C)(O)CNCO -> CC[C@H](NCO)[C@@H](C)O | 517 ± 3